Calculated barriers (electronic energies, gas phase; closed-shell steps only; from a machine-learned potential)

reaction, barrier (kcal/mol)
C=C(C)CC(OC)C(=O)Cl>>C=C1C[C@@H](OC)[C@](O)(Cl)C1  49.2 ± 0.7
C=C(C)CC(OC)C(=O)Cl>>C=C(C)CO/C(Cl)=C\OC  53.0 ± 0.7
C=C(C)CC(OC)C(=O)Cl>>CO[C@@H]1C=C(C)C[C@@]1(O)Cl  63.8 ± 0.7
C=C(C)CC(OC)C(=O)Cl>>CC1(C)COC(C(=O)Cl)C1  91.8 ± 0.7
C#C[C@@](N)(F)O[C@@H](C)O>>C#CC(=N)OC(C)O.F  42.4 ± 0.6
C#C[C@@](N)(F)O[C@@H](C)O>>C=C=C(N)F.CC(=O)O  44.2 ± 0.6
C#C[C@@](N)(F)O[C@@H](C)O>>C#CC(N)(O)F.CC=O  48.7 ± 0.6
C#C[C@@](N)(F)O[C@@H](C)O>>CC=O.NC(F)=C=CO  59.3 ± 0.7
C#C[C@@](N)(F)O[C@@H](C)O>>C=C1O[C@H](C)O[C@]1(N)F  60.5 ± 0.6
C#C[C@@](N)(F)O[C@@H](C)O>>C#CC(=N)F.CC(O)O  62.5 ± 0.6
C#C[C@@](N)(F)O[C@@H](C)O>>CC(O)OC=C=C(N)F  63.7 ± 0.6
CCC1(C#CF)NN1>>CCC12[C-]=C(F)[NH+]1N2  49.2 ± 0.6
CCC1(C#CF)NN1>>C/C=C(/C#CF)NN  75.8 ± 0.6
CCC1(C#CF)NN1>>CC/C(C#CF)=N/N  84.7 ± 2.1
CCC1(C#CF)NN1>>CCC12NN1/C2=C/F  85.9 ± 0.6
CCC1=NN=CNC1Cl>>CCc1cncnn1.Cl  18.9 ± 0.6
CCC1=NN=CNC1Cl>>CCC1=CNC(Cl)N=N1  27.4 ± 0.6
CCC1=NN=CNC1Cl>>CC[C@@H]1N=NC=N[C@@H]1Cl  62.4 ± 0.6
CCC1=NN=CNC1Cl>>CCC1=C(Cl)NCN=N1  66.1 ± 0.7
CCC1=NN=CNC1Cl>>CCC(=C/Cl)/N=N/C=N  70.5 ± 2.1
CCC1=NN=CNC1Cl>>CC[C@@]12N=NCN1[C@@H]2Cl  71.7 ± 0.6
CCC1=NN=CNC1Cl>>C/C=C1\N=NCNC1Cl  76.5 ± 0.7
C[C@@H]1CP(C)[C@@H](C)O1>>C=CP(C)CC(C)O  66.5 ± 0.6
C[C@@H]1CP(C)[C@@H](C)O1>>C=CCP(C)C(C)O  67.0 ± 0.6
C[C@@H]1CP(C)[C@@H](C)O1>>C/C=C/P(C)C(C)O  77.3 ± 0.6
C[C@@H]1CP(C)[C@@H](C)O1>>C/C=C\P(C)C(C)O  81.2 ± 0.6
CCCB(C)CO>>CCCCB(C)O  44.3 ± 0.5
CCCB(C)CO>>C.CCC/B=C/O  58.6 ± 0.5
CCCB(C)CO>>CB1CCC1.CO  60.7 ± 0.5
CCCB(C)CO>>C/B=C/CC.CO  63.2 ± 0.5
CCCB(C)CO>>CB=CCC.CO  63.6 ± 0.5
CCCB(C)CO>>C=BCO.CCC  63.8 ± 0.5
CCCB(C)CO>>C=O.CBCCC  81.8 ± 0.6
CC[C@]12CN[C@H](C1)C2>>C=CNCC(=C)CC  52.1 ± 2.1
CC[C@]12CN[C@H](C1)C2>>CCC1=CNC(C)C1  65.6 ± 2.1
CC[C@]12CN[C@H](C1)C2>>C/C=C1/CNC(C)C1  89.0 ± 0.6
CC[C@]12CN[C@H](C1)C2>>CCC1(C)CC=NC1  90.3 ± 0.6
CCN=C=C=C=C(C)CC>>C=C.CC#CC=C=NCC  55.4 ± 0.7
CCN=C=C=C=C(C)CC>>C=C(C#C/C=N\CC)CC  58.1 ± 0.7